Calculated reactions, lowest barriers found (gas phase, no zero-point energy; products apart; from a machine-learned potential, ±0.6 kcal/mol)

# CC(=O)/C=C(\O)C#N

| product | reaction energy (kcal/mol) | barrier (kcal/mol) |
|---|---|---|
| C/C(O)=C/C(=O)C#N | -0.3 | 4.0 |
| C.N#CC(=O)C=C=O | 24.8 | 65.7 |
| CC(O)=C=C(O)C#N | 35.0 | 74.3 |
| CC(=O)C=C=O.[C-]#[NH+] | 38.4 | 86.0 |
| CC(=O)C1=C(O)C1=N | 53.2 | 114.7 |
| N=C=C(O)C1CC1=O | 68.2 | 115.0 |